Easiest reactions found, calculated (gas phase, electronic energies; products apart; closed-shell steps only)

**CCC(CN)C(=N)N**
* C=N.CCC=C(N)N, Ea = 51.6 ± 0.6 kcal/mol; ΔE +33.7 ± 0.6 kcal/mol
* CCC(CN)=C(N)N, Ea = 59.0 ± 0.6 kcal/mol; ΔE +10.5 ± 0.6 kcal/mol
* CCC1CNC1(N)N, Ea = 60.8 ± 0.6 kcal/mol; ΔE +17.2 ± 0.6 kcal/mol
* C=C.NCC=C(N)N, Ea = 64.0 ± 0.6 kcal/mol; ΔE +35.9 ± 0.6 kcal/mol  (loss of ethylene)
* CCC(C#N)CN.N, Ea = 64.8 ± 0.6 kcal/mol; ΔE +9.6 ± 0.6 kcal/mol  (loss of ammonia)
* CCC1CNC1=N.N, Ea = 77.4 ± 0.6 kcal/mol; ΔE +25.0 ± 0.6 kcal/mol  (loss of ammonia)
* CCCCN.N#CN, Ea = 93.1 ± 0.6 kcal/mol; ΔE +22.0 ± 0.6 kcal/mol
* C=N.CCCC(=N)N, Ea = 104.1 ± 0.6 kcal/mol; ΔE +24.3 ± 0.6 kcal/mol

**C#CC1COOO1**
* C#C/C=[O+]\[O-].C=O, Ea = 21.1 ± 0.3 kcal/mol; ΔE +2.6 ± 0.3 kcal/mol  (retro-[3+2] cycloaddition)

**C#CNC#CC(C)(C)N**
* C#C[N-]C#CC(C)(C)[NH3+], Ea = 44.8 ± 0.6 kcal/mol; ΔE +28.6 ± 0.6 kcal/mol  ([1,5] hydrogen shift)
* C#CNC#C.CC(C)=N, Ea = 69.7 ± 0.6 kcal/mol; ΔE +18.8 ± 0.6 kcal/mol

**O=C1C=CC=CC1CF**
* O=C=C/C=C\C=C\CF, Ea = 38.5 ± 0.6 kcal/mol; ΔE +25.0 ± 0.6 kcal/mol  (ring opening)
* O=C1CC=CC=C1CF, Ea = 42.7 ± 0.7 kcal/mol; ΔE -2.2 ± 0.6 kcal/mol  ([1,5] hydrogen shift)
* Oc1ccccc1CF, Ea = 54.4 ± 0.6 kcal/mol; ΔE -20.7 ± 0.6 kcal/mol  (hydrogen shift)
* O=C1CC=C[C@@H]2[C@H](F)[C@H]12, Ea = 69.5 ± 2.1 kcal/mol; ΔE +13.0 ± 0.6 kcal/mol
* O=C1CC=C[C@@H]2[C@@H](F)[C@H]12, Ea = 69.7 ± 2.1 kcal/mol; ΔE +12.6 ± 0.6 kcal/mol
* OC1=C=CC=CC1CF, Ea = 72.0 ± 0.7 kcal/mol; ΔE +52.7 ± 0.6 kcal/mol  ([1,3] hydrogen shift)

**CN=C=C=C=C1N=NS1**
* CN=C=C=C=C=NN=S, Ea = 32.5 ± 2.1 kcal/mol; ΔE +22.0 ± 0.7 kcal/mol  (ring opening)

**O=C1OCC=C(Cl)C1=O**
* O=C1OCC=C1Cl.[C-]#[O+], Ea = 53.3 ± 0.6 kcal/mol; ΔE -5.7 ± 0.6 kcal/mol  (loss of carbon monoxide)
* C=CC(Cl)=C=O.O=C=O, Ea = 53.8 ± 0.7 kcal/mol; ΔE +0.1 ± 0.6 kcal/mol  (retro-[4+2] cycloaddition)
* O=C/C=C(/Cl)C(=O)C=O, Ea = 75.1 ± 0.6 kcal/mol; ΔE +19.9 ± 0.6 kcal/mol
* O=c1occc(Cl)c1O, Ea = 85.3 ± 0.7 kcal/mol; ΔE -13.7 ± 0.6 kcal/mol  ([1,5] hydrogen shift)

**C[C@@H](CO)[C@H](N)C=O**
* C[C@H]1CO[C@@H](O)[C@H]1N, Ea = 39.0 ± 0.6 kcal/mol; ΔE -5.3 ± 0.6 kcal/mol
* C[C@@H](CO)[C@@H]1N[C@H]1O, Ea = 61.6 ± 0.6 kcal/mol; ΔE +20.2 ± 0.6 kcal/mol
* C/C=C/O.N/C=C/O, Ea = 63.7 ± 0.6 kcal/mol; ΔE +32.8 ± 0.6 kcal/mol
* C/C(=C\C=O)CO.N, Ea = 70.0 ± 0.6 kcal/mol; ΔE +14.2 ± 0.6 kcal/mol  (loss of ammonia)
* C=C(C)C(N)C=O.O, Ea = 74.8 ± 0.6 kcal/mol; ΔE +12.6 ± 0.6 kcal/mol  (loss of water)
* CC(C=C=O)CO.N, Ea = 84.9 ± 0.6 kcal/mol; ΔE +16.8 ± 0.6 kcal/mol  (loss of ammonia)
* C=O.CC(C=N)CO, Ea = 85.0 ± 0.6 kcal/mol; ΔE +25.0 ± 0.6 kcal/mol  (loss of formaldehyde)

**CC/C(N)=C(/N)N(C)C**
* CC/C(N)=C(/[NH-])[NH+](C)C, Ea = 48.6 ± 0.6 kcal/mol; ΔE +37.6 ± 0.7 kcal/mol  ([1,3] hydrogen shift)

**CCC1(CC)CCP1C**
* C/C=C(/CC)CCPC, Ea = 53.2 ± 2.1 kcal/mol; ΔE +5.8 ± 0.6 kcal/mol
* C/C=C(\CC)P(C)CC, Ea = 101.5 ± 0.6 kcal/mol; ΔE +0.5 ± 0.6 kcal/mol

**C=CNC(=C)NC**
* C=C([N-]C)/[NH+]=C\C, Ea = 45.9 ± 0.5 kcal/mol; ΔE +35.5 ± 0.5 kcal/mol  ([1,5] hydrogen shift)
* C=C/N=C(/C)NC, Ea = 53.6 ± 0.5 kcal/mol; ΔE -7.2 ± 0.5 kcal/mol  ([1,3] hydrogen shift)
* C=CN/C(C)=N\C, Ea = 57.0 ± 0.5 kcal/mol; ΔE -5.2 ± 0.5 kcal/mol  ([1,3] hydrogen shift)
* C=C(/N=C/C)NC, Ea = 63.9 ± 0.5 kcal/mol; ΔE -3.9 ± 0.5 kcal/mol  ([1,3] hydrogen shift)
* C/N=C1\CCCN1, Ea = 75.3 ± 2.1 kcal/mol; ΔE -22.0 ± 0.5 kcal/mol
* CNC1=NCCC1, Ea = 76.0 ± 0.5 kcal/mol; ΔE -25.1 ± 0.5 kcal/mol

**CC[SiH2]CNC(=C=NS)SC**
* CC[SiH2]CN=C=C=NS.CS, Ea = 64.1 ± 0.8 kcal/mol; ΔE +32.0 ± 0.8 kcal/mol  (loss of methanethiol)

**CCC(C)(C)N(C)CF**
* F.[CH]N(C)C(C)(C)CC, Ea = 38.0 ± 0.6 kcal/mol; ΔE +47.1 ± 0.7 kcal/mol  (loss of hydrogen fluoride)
* C=C(C)CC.CNCF, Ea = 74.6 ± 0.6 kcal/mol; ΔE +16.6 ± 0.6 kcal/mol
* C=C.C[C-](C)[NH+](C)CF, Ea = 91.9 ± 0.6 kcal/mol; ΔE +92.6 ± 0.6 kcal/mol  (loss of ethylene)